C#CCC=C=O with 6 partners: lowest calculated barriers found (gas phase, no zero-point energy; relative to separate molecules; ±0.02 eV)

| partner | products | barrier (eV) | reaction energy (eV) |
|---|---|---|---|
| hydroxylamine | C#CC/C=C(\[O-])[NH2+]O | 0.12 | -0.22 |
| hydrogen bromide | C#CCCC(=O)Br | 0.57 | -1.38 |
| phosphaethene | C#C/C=C/C(=O)CP | 1.06 | -1.55 |
| hydroxyborane | C#CC/C=C\OBO | 0.71 | -2.44 |
| hydrogen sulfide | C#CCCC(=O)S | 1.48 | -1.43 |
| pyrrole | O=C=CCC1=C[C@H]2C=C[C@@H]1N2 | 1.34 | -0.27 |